Calculated reactions, lowest barriers found (gas phase, electronic energies; products apart; ±3 kJ/mol)

{"reactant": "CN[C@@]1(C#N)O[C@H]1S", "reactions_kj_mol": [{"product": "C/N=C(\\C#N)C=O.S", "barrier": 92, "reaction_energy": -15, "type": "loss of hydrogen sulfide"}, {"product": "CNC(S)(C#N)C=O", "barrier": 96, "reaction_energy": -69}, {"product": "C/N=C(\\C#N)C(O)S", "barrier": 134, "reaction_energy": -75}, {"product": "C[NH2+][C-](C#N)OC=S", "barrier": 157, "reaction_energy": 109}, {"product": "CNC(O)(C#N)C=S", "barrier": 180, "reaction_energy": -47}]}

* * *

{"reactant": "C=C1NOC(O)/C1=C/C", "reactions_kj_mol": [{"product": "C=CC1=C(C)NOC1O", "barrier": 151, "reaction_energy": -26, "type": "[1,5] hydrogen shift"}, {"product": "C=C(NO)/C(C=O)=C\\C", "barrier": 190, "reaction_energy": 14}, {"product": "C/C=C(C=O)\\C(C)=[NH+]/[O-]", "barrier": 220, "reaction_energy": -13}, {"product": "C=CC1=CONC1=C.O", "barrier": 333, "reaction_energy": 52, "type": "loss of water"}, {"product": "C=C(/C=C\\C)NOC=O", "barrier": 337, "reaction_energy": -14}]}